[R]CC(N)O (loss of ammonia): calculated barriers against R (gas phase, electronic energies; products apart; lowest routes found)

R = isopropyl: CC(C)CC(N)O → CC(C)CC=O.N

| R | barrier (kcal/mol) | reaction energy (kcal/mol) |
|---|---|---|
| carboxymethyl | 36.8 ± 0.6 | 9.8 ± 0.6 |
| methoxycarbonyl | 38.6 ± 0.6 | 12.9 ± 0.6 |
| acetamido | 38.9 ± 0.6 | 13.5 ± 0.6 |
| fluoromethyl | 39.0 ± 0.4 | 11.7 ± 0.4 |
| acetoxy | 39.1 ± 0.6 | 14.1 ± 0.6 |
| carbamoyl | 39.2 ± 0.5 | 14.1 ± 0.5 |
| cyanomethyl | 39.3 ± 0.5 | 11.5 ± 0.5 |
| methylsulfinyl | 39.3 ± 0.5 | 15.6 ± 0.5 |
| carboxy | 39.4 ± 0.5 | 13.6 ± 0.5 |
| acetyl | 39.8 ± 0.5 | 15.1 ± 0.5 |
| amino | 39.8 ± 0.3 | 13.0 ± 0.3 |
| oxiranyl | 40.0 ± 0.5 | 13.1 ± 0.5 |
| bromo | 40.1 ± 0.3 | 13.7 ± 0.3 |
| hydroxymethyl | 40.1 ± 0.4 | 11.2 ± 0.4 |
| trimethylsilyl | 40.3 ± 0.6 | 7.5 ± 0.6 |
| 2-furyl | 40.4 ± 0.6 | 12.5 ± 0.6 |
| isopropenyl | 40.4 ± 0.5 | 11.2 ± 0.5 |
| propargyl | 40.4 ± 0.5 | 10.6 ± 0.5 |
| trifluoromethyl | 40.5 ± 0.6 | 13.1 ± 0.6 |
| tert-butyl | 40.6 ± 0.6 | 9.2 ± 0.6 |
| methoxymethyl | 40.9 ± 0.5 | 12.6 ± 0.5 |
| chloromethyl | 41.0 ± 0.4 | 11.5 ± 0.4 |
| 2-oxopropyl | 41.0 ± 0.6 | 9.8 ± 0.6 |
| 4-chlorophenyl | 41.0 ± 0.8 | 12.5 ± 0.8 |
| chloro | 41.3 ± 0.4 | 15.2 ± 0.3 |
| 4-methylphenyl | 41.3 ± 0.8 | 12.3 ± 0.8 |
| silyl | 41.3 ± 0.4 | 9.2 ± 0.3 |
| 4-pyridyl | 41.4 ± 0.7 | 12.9 ± 0.7 |
| difluoromethyl | 41.4 ± 0.5 | 12.9 ± 0.5 |
| ethyl | 41.4 ± 0.4 | 9.8 ± 0.4 |
| 2-thienyl | 41.4 ± 0.6 | 13.1 ± 0.6 |
| vinyl | 41.4 ± 0.4 | 12.3 ± 0.4 |
| allyl | 41.5 ± 0.5 | 10.0 ± 0.5 |
| fluoro | 41.5 ± 0.3 | 14.8 ± 0.3 |
| ethynyl | 41.5 ± 0.4 | 13.5 ± 0.4 |
| formyl | 41.6 ± 0.4 | 15.4 ± 0.4 |
| 4-aminophenyl | 41.6 ± 0.8 | 12.5 ± 0.8 |
| cyano | 41.6 ± 0.4 | 15.2 ± 0.4 |
| dimethylphosphino | 41.6 ± 0.5 | 10.1 ± 0.5 |
| aminomethyl | 41.7 ± 0.4 | 12.5 ± 0.4 |
| trifluoromethoxy | 41.7 ± 0.6 | 15.5 ± 0.6 |
| benzyl | 41.7 ± 0.8 | 10.7 ± 0.8 |
| methyl | 41.9 ± 0.4 | 9.7 ± 0.3 |
| 4-methoxyphenyl | 42.0 ± 0.8 | 12.2 ± 0.8 |
| 4-fluorophenyl | 42.0 ± 0.8 | 12.4 ± 0.8 |
| isopropyl | 42.0 ± 0.5 | 9.7 ± 0.5 |
| cyclopropyl | 42.1 ± 0.5 | 11.0 ± 0.5 |
| methoxy | 42.1 ± 0.4 | 14.7 ± 0.4 |
| dihydroxyboryl | 42.2 ± 0.5 | 11.0 ± 0.5 |
| cyclobutyl | 42.2 ± 0.6 | 10.1 ± 0.6 |
| H | 42.3 ± 0.3 | 10.2 ± 0.3 |
| 2-hydroxyethyl | 42.6 ± 0.5 | 8.9 ± 0.5 |
| methylthio | 42.6 ± 0.4 | 11.8 ± 0.4 |
| dimethylamino | 42.9 ± 0.5 | 14.2 ± 0.5 |
| propynyl | 43.2 ± 0.5 | 13.7 ± 0.5 |
| phenoxy | 43.8 ± 0.8 | 14.9 ± 0.8 |